Easiest reactions found, calculated (electronic energies, gas phase; reactants and products apart; closed-shell steps only; machine-learned potential, ±0.6 kcal/mol)

**CC(Cl)C1=C(CO)C1**
* C/C=C1\C\C1=C/O.Cl, ΔE = 9.5 kcal/mol, activation energy 41.5 kcal/mol  (loss of hydrogen chloride)
* C/C=C1C=C\1CO.Cl, ΔE = 24.2 kcal/mol, activation energy 51.5 kcal/mol  (loss of hydrogen chloride)
* C=C=C(CO)C(C)Cl, ΔE = -17.2 kcal/mol, activation energy 61.3 kcal/mol
* C[C@@H](Cl)[C@H]1C[C@@]12CO2, ΔE = -3.3 kcal/mol, activation energy 74.5 kcal/mol

**CC1(C)OC12SP2F**
* CC1(C)OP(F)C1=S, ΔE = -15.6 kcal/mol, activation energy 34.3 kcal/mol
* CC1(C)OC1(F)P=S, ΔE = 21.2 kcal/mol, activation energy 42.1 kcal/mol
* CC1(C)OC(=S)P1F, ΔE = -1.0 kcal/mol, activation energy 49.0 kcal/mol
* C=C(C)C1(O)SP1F, ΔE = -13.4 kcal/mol, activation energy 54.8 kcal/mol

**CC#CC1CS1.CPOOCO**
* CC#CC1C[PH](C)(OOCO)S1, ΔE = -19.9 kcal/mol, activation energy 41.5 kcal/mol